Calculated relative energies of isomers, kcal/mol (electronic energies, gas phase; best shapes found)

C=NC(Cl)[Si](C)(C)F < C=N[Si@](C)(Cl)[C@@H](C)F < C=N[Si@](C)(Cl)[C@H](C)F < C[Si](C)(CF)/N=C\Cl < C=N[Si](C)(C)C(F)Cl < C[Si]1(C)C(Cl)N1CF
0.0, 6.3 ± 0.6, 6.5 ± 0.6, 31.4 ± 0.6, 38.7 ± 0.6, 50.7 ± 0.6

NC1=[N+](CS[BH2-]C(=O)NO)C1 < NC12CN1C[S+]2[BH2-]C(=O)NO < NC12CN1C[S+]2[BH2-]C(O)N=O
0.0, 3.1 ± 0.8, 32.3 ± 0.8

C#CC(C)(/C=C/C)/N=C(/C)F < C=C[C@H]1C(=C)[C@@]1(C)/N=C(/C)F < C/C=C/C1=CC1(C)/N=C(/C)F < C#CC(C)(/C=C/C)NC(=C)F < C=C(F)N1C(=C)C1(C)/C=C/C
0.0, 1.2 ± 0.8, 6.1 ± 0.8, 10.7 ± 0.8, 12.8 ± 0.8

COCCOC(C)N < COCCNCCO < COCCOCCN
0.0, 4.0 ± 0.6, 7.6 ± 0.6

C[C@H](SN)[C@H]1CNSC1 < C[C@H](SN)[C@H](C=S)CN < C=C(CNS)C(C)SN
0.0, 7.1 ± 0.6, 18.0 ± 0.6

O=COCCC1CC1 < CC/C=C1\COCO1 < C=CCC1COCO1 < C1OCC(C2CC2)O1 < OCO/C=C/C1CC1
0.0, 8.3 ± 0.3, 11.9 ± 0.3, 17.7 ± 0.3, 25.1 ± 0.3

C=C(C)NC(=N)F < C=C(C)/N=C(/N)F < CC1=NC(N)(F)C1
0.0, 2.4 ± 0.5, 11.4 ± 0.5

C[C@H]1CNC(=O)[C@@](C)(SN)C1 < C=NC(=O)C(C)(CCC)SN < C=N[C@]1(O)NS[C@@]1(C)CCC
0.0, 30.8 ± 0.8, 45.6 ± 0.8

CC(=O)CC(C)OC=O < CC(=O)CCCOC=O < CC(=O)CC1COCO1 < COCC(=O)CC(C)=O < C=C(CC(C)=O)OCO < CC(=O)/C=C/COCO < CC(=O)C/C=C/OCO
0.0, 2.4 ± 0.4, 20.0 ± 0.4, 23.0 ± 0.4, 24.9 ± 0.4, 27.9 ± 0.4, 28.7 ± 0.4

O=C/C=C\C=C\O < O/C=C1\CC=CO1 < O=CC1C/C1=C/O < O=CC1C/C1=C\O < O/C=C1\CC[C]O1
0.0, 6.8 ± 0.3, 21.1 ± 0.3, 21.2 ± 0.3, 47.6 ± 0.3